Calculated reaction energies (gas phase, electronic energies; products apart; closed-shell steps only; machine-learned potential)

OCO/C(Cl)=C\Cl

| product | reaction energy (eV) | kind |
|---|---|---|
| C=O.O=C(Cl)CCl | -0.21 ± 0.02 | loss of formaldehyde |
| C=O.O/C(Cl)=C\Cl | +0.48 ± 0.02 | loss of formaldehyde |

CC/C(P)=C(\C)C(=O)F

| product | reaction energy (eV) | kind |
|---|---|---|
| CCC(=P)/C(C)=C(\O)F | +0.84 ± 0.03 | [1,5] hydrogen shift |
| CCC(=P)C(C)=C=O.F | +1.13 ± 0.03 | loss of hydrogen fluoride |
| CCC1POC(F)=C1C | -0.06 ± 0.03 |  |
| CCC1=C(C)C(F)OP1 | -0.30 ± 0.03 |  |

CO[C@@H](N)CO[C@@H](C)O

| product | reaction energy (eV) | kind |
|---|---|---|
| CC(O)O/C=C/N.CO | +0.88 ± 0.03 | loss of methanol |
| C=CO.COC(N)CO | +0.89 ± 0.03 |  |
| C.COC(N)COC=O | -0.01 ± 0.03 | loss of methane |

C/N=C/C(Cl)C#N

| product | reaction energy (eV) | kind |
|---|---|---|
| CN/C=C(/Cl)C#N | -0.16 ± 0.02 | [1,3] hydrogen shift |
| C=N/C=C/C#N.Cl | +0.42 ± 0.02 | loss of hydrogen chloride |
| C/N=C/C1(Cl)C=N1 | +1.50 ± 0.02 |  |
| C#N.C=N/C=C/Cl | +1.03 ± 0.02 | loss of hydrogen cyanide |

C=C(OC)/C(=C\F)OC

| product | reaction energy (eV) | kind |
|---|---|---|
| C=O.COC(C)=C=CF | +0.86 ± 0.03 | loss of formaldehyde |

COOC(C)=O

| product | reaction energy (eV) | kind |
|---|---|---|
| C=O.CC(=O)O | -2.18 ± 0.01 | loss of formaldehyde |
| C=C(O)OOC | +1.04 ± 0.01 | [1,3] hydrogen shift |